Calculated reactions and barriers (gas phase, electronic energies; relative to separate molecules)

CC(N[OH:2])=[CH2:1].FC1[C:3](=[O:6])[CH:4]=[N:5]1 → C/C(=[NH+]/[O-:2])[CH2:1][C@@H:4]1[C@@:3]2([OH:6])[C@@H](F)[N:5]21 (two become one): broken O2–H7; formed C1–C4, H7–O6, C3–N5; barrier 14 ± 1 kcal/mol, ΔE = -13 ± 1 kcal/mol

O=[C:3]1C(F)N=[CH:4]1.ONC(=[CH2:1])[CH3:2] → O=[C:3](C(F)N=[CH2:4])[CH2:1]C(NO)=[CH2:2] (two become one): broken C2–H5, C3–C4; formed C1–C3, H5–C4; barrier 48 ± 2 kcal/mol, ΔE = -30 ± 1 kcal/mol


CCC1O[N:2]=[CH:1]1.N/C=C/[CH:4]=C=[CH2:3] → CC[C@H]1O[NH:2][C@@H:1]1[C@@H:4](C#[CH:3])/C=C/N (addition): broken C3–H5; formed C1–C4, N2–H5; barrier 35 ± 1 kcal/mol, ΔE = -10 ± 1 kcal/mol


NC1(F)C[NH:3]1.S=[C:1]1CN=C[O:2]1 → NC1(F)C[N:3]1[C:1](=S)C/N=C\[OH:2] (two become one): broken C1–O2, N3–H4; formed C1–N3, O2–H4; barrier 23 ± 1 kcal/mol, ΔE = -10 ± 1 kcal/mol

C1=NC[C:2](=[S:1])O1.FC1([NH2:3])CN1 → F[C@]1([NH:3][C@:2]2([SH:1])CN=CO2)CN1 (addition): broken N3–H4; formed S1–H4, C2–N3; barrier 27 ± 1 kcal/mol, ΔE = -8 ± 1 kcal/mol

C1=NC[C:2](=[S:1])O1.NC1(F)C[NH:3]1 → N[C@@]1(F)C[N:3]1[C@@:2]1([SH:1])CN=CO1 (addition): broken N3–H4; formed S1–H4, C2–N3; barrier 28 ± 1 kcal/mol, ΔE = -9 ± 1 kcal/mol

NC1(F)C[NH:3]1.S=C1CN=[CH:1][O:2]1 → NC1(F)C[N:3]1/[CH:1]=N\CC(=S)[OH:2] (two become one): broken C1–O2, N3–H4; formed C1–N3, O2–H4; barrier 44 ± 1 kcal/mol, ΔE = -8 ± 1 kcal/mol